[1,3] hydrogen shift: 6 computed examples (gas phase, no zero-point energy; closed-shell steps only; ±0.6 kcal/mol)

reaction energy, barrier in kcal/mol
[BH3-]O/C(CSC)=[S+]\C>>BOC(CSC)SC  -27.6  15.6
C/N=C/[C@H](OCF)[C@@H](N)S>>C/N=C/[C@H](OCF)[C@@H]([NH3+])[S-]  15.7  30.1
C=C1CCN1C(=S)S>>C=C1CC[NH+]1C(=S)[S-]  20.9  38.5
O/C=C1\CCCN1>>OCC1=NCCC1  -11.0  61.9
CCC(Br)C(C)=C=C=O>>C=C(C=C=O)C(Br)CC  -13.1  63.4
C/N=N/C(C)(F)Br>>C=NNC(C)(F)Br  -3.7  67.8